Calculated start, saddle point and product (gas phase, electronic energies; machine-learned potential, ±0.02 eV)

CC(=O)N(C)C(N)F → CC(=O)N(C)C=N.F (loss of hydrogen fluoride)

17
reactant, positions in Å
C 0.942 1.469 -1.429
C -0.416 1.050 -0.919
O -1.431 1.595 -1.308
N -0.460 0.013 -0.010
C -1.734 -0.323 0.601
C 0.726 -0.518 0.558
N 0.541 -1.832 1.044
F 1.155 0.347 1.603
H 1.611 1.735 -0.613
H 0.792 2.327 -2.073
H 1.404 0.669 -2.009
H -1.735 -0.065 1.661
H -1.944 -1.384 0.479
H -2.498 0.256 0.098
H 1.537 -0.508 -0.159
H 1.415 -2.194 1.395
H -0.136 -1.857 1.793

17
transition state, 1.32 eV above the reactant
C 0.853 1.480 -1.378
C -0.513 1.018 -0.970
O -1.542 1.543 -1.303
N -0.572 -0.105 -0.080
C -1.847 -0.452 0.533
C 0.554 -0.687 0.317
N 0.616 -1.628 1.231
F 2.310 0.199 1.422
H 1.499 1.605 -0.505
H 0.730 2.414 -1.912
H 1.320 0.749 -2.039
H -1.832 -0.202 1.593
H -2.044 -1.514 0.400
H -2.616 0.127 0.037
H 1.492 -0.411 -0.127
H 1.538 -1.541 1.673
H -0.177 -1.815 1.818

17
product, -0.11 eV relative to the reactant
C 0.651 1.634 -1.514
C -0.667 1.121 -0.995
O -1.723 1.558 -1.390
N -0.637 0.109 -0.027
C -1.897 -0.401 0.487
C 0.536 -0.412 0.465
N 0.655 -1.323 1.348
F 3.154 -1.849 1.930
H 1.251 2.070 -0.717
H 0.424 2.397 -2.251
H 1.230 0.840 -1.984
H -1.966 -0.226 1.560
H -1.980 -1.469 0.287
H -2.697 0.126 -0.019
H 1.441 0.006 0.046
H 2.225 -1.727 1.783
H -0.229 -1.672 1.701

Bond lengths, start to saddle to product (Å; atoms in order): C6–F8 1.42, 2.25, 3.33; N7–H16 1.01, 1.03, 1.68; F8–H16 2.56, 1.92, 0.95


CC[C@]12CC[C@H](O1)[C@@H](C)O2 → CCC1=CC[C@@H]([C@@H](C)O)O1

24
reactant, positions in Å
C -1.040 1.686 2.260
C -1.653 0.691 1.287
C -0.638 0.019 0.407
C -1.140 -1.023 -0.600
C 0.154 -1.835 -0.845
C 1.142 -1.054 0.023
O 0.332 -0.701 1.153
C 1.405 0.343 -0.549
C 1.801 0.445 -2.002
O 0.134 0.979 -0.321
H -0.557 2.499 1.722
H -1.807 2.108 2.907
H -0.293 1.200 2.884
H -2.379 1.182 0.640
H -2.183 -0.096 1.825
H -1.522 -0.534 -1.494
H -1.927 -1.636 -0.164
H 0.446 -1.888 -1.891
H 0.062 -2.849 -0.464
H 2.030 -1.589 0.347
H 2.150 0.840 0.076
H 2.737 -0.086 -2.180
H 1.945 1.489 -2.272
H 1.031 0.032 -2.651

24
transition state, 2.55 eV above the reactant
C -1.092 1.493 2.441
C -1.777 0.349 1.705
C -0.877 -0.350 0.760
C -1.215 -0.909 -0.523
C 0.033 -1.706 -0.894
C 1.073 -0.847 -0.186
O 0.360 -0.485 1.080
C 1.303 0.532 -0.849
C 2.078 0.339 -2.153
O 0.125 1.209 -1.002
H -0.678 2.193 1.718
H -1.808 2.010 3.075
H -0.281 1.124 3.064
H -2.637 0.696 1.134
H -2.148 -0.406 2.407
H -0.994 0.113 -1.084
H -2.210 -1.321 -0.637
H 0.209 -1.724 -1.965
H 0.018 -2.728 -0.515
H 1.986 -1.350 0.119
H 1.972 1.066 -0.144
H 3.008 -0.217 -2.006
H 2.318 1.320 -2.555
H 1.464 -0.178 -2.889

24
product, 0.32 eV relative to the reactant
C -2.051 1.576 1.970
C -1.973 0.050 1.930
C -1.100 -0.433 0.830
C -1.375 -1.135 -0.269
C -0.136 -1.243 -1.113
C 0.936 -0.697 -0.156
O 0.218 -0.048 0.925
C 1.874 0.336 -0.750
C 2.677 -0.226 -1.901
O 1.136 1.442 -1.240
H -2.436 1.961 1.026
H -2.712 1.908 2.768
H -1.067 2.008 2.140
H -2.965 -0.375 1.783
H -1.590 -0.324 2.881
H 0.572 1.735 -0.518
H -2.352 -1.499 -0.539
H -0.212 -0.623 -2.008
H 0.091 -2.262 -1.424
H 1.517 -1.509 0.289
H 2.550 0.667 0.045
H 3.261 -1.087 -1.578
H 3.356 0.532 -2.283
H 2.016 -0.532 -2.710

Bond lengths, start to saddle to product (Å; atoms in order): C3–O10 1.43, 2.56, 3.58; C4–H16 1.09, 1.19, 3.48; O10–H16 2.53, 1.57, 0.96